Calculated reaction energies (gas phase, electronic energies; reactants and products apart; ±0.7 kcal/mol)

O[C:2](CCC[NH:3]S)=[O:1] → O[C:2]1([OH:1])CCC[N:3]1S (rearrangement): broken N3–H4; formed O1–H4, C2–N3; energy change +6.8 kcal/mol

O=[C:1]([OH:2])[CH2:3]CCNS → O=[C:1]=[O:2].SNCC[CH3:3] (loss of carbon dioxide): broken C1–C3, O2–H4; formed C3–H4; energy change -3.3 kcal/mol

OC(=[O:1])[CH2:2]CCNS → OC([OH:1])=[CH:2]CCNS ([1,3] hydrogen shift): broken C2–H3; formed O1–H3; energy change +27.3 kcal/mol

O=[C:1]([OH:2])[CH2:3]CCNS → O=[C:1]=[CH:3]CCNS.[OH2:2] (loss of water): broken C1–O2, C3–H4; formed O2–H4; energy change +39.5 kcal/mol

O=C(O)C[CH2:1][CH2:2][NH:3]S → O=C(O)C[CH3:1].S[N:3]=[CH2:2] (fragmentation): broken C1–C2, N3–H4; formed C1–H4; energy change +19.6 kcal/mol

---

C/C=C/[N:1]=[CH:2]/C.C=CC(C)[NH:3]S → C=C[C@H](C)[N:3](S)[C@H:2](C)[NH:1]/C=C/C (addition): broken N3–H4; formed N1–H4, C2–N3; energy change -10.8 kcal/mol

C/[CH:1]=C/N=[CH:2]/C.C=CC(C)[NH:3]S → C=C[C@H](C)[N:3](S)[C@H:1](C)/C=N/[CH2:2]C (addition): broken N3–H4; formed C1–N3, C2–H4; energy change -12.7 kcal/mol

---

C=Cn1nn[nH][c:2]1=[O:3].CSS[NH:1]C → C=CN1N=NN[C:2]1([N:1](C)SSC)[OH:3] (addition): broken N1–H4; formed N1–C2, H4–O3; energy change +8.0 kcal/mol

CSS[NH:1]C.O=c1[nH]nnn1[CH:3]=[CH2:2] → CSS[N:1](C)[CH2:2][CH2:3]n1nn[nH]c1=O (addition): broken N1–H4; formed N1–C2, H4–C3; energy change -24.2 kcal/mol

CNS[S:1][CH3:2].O=c1[nH]nnn1[CH:4]=[CH2:3] → CNS[S:1][CH:4](n1nn[nH]c1=O)[CH2:3][CH3:2] (two become one): broken S1–C2; formed S1–C4, C2–C3; energy change -28.2 kcal/mol